Calculated reactions, lowest barriers found (electronic energies, gas phase; products apart; from a machine-learned potential, ±0.7 kcal/mol)

Reactions of C=N[C@@H](CN)[C@]1(C)O[C@H]1[SiH3]
→ C/N=C/[C@]1(C)O[C@H]1[SiH3].C=N: barrier 49.5 kcal/mol, ΔE = 20.4 kcal/mol
→ C[C@@]1([C@@H]2CNCN2)O[C@H]1[SiH3]: barrier 52.8 kcal/mol, ΔE = -7.4 kcal/mol
→ C=N[C@@H](CN)[C@](C)(O)C=[SiH2]: barrier 63.5 kcal/mol, ΔE = 3.0 kcal/mol
→ C=N/C(CN)=C(/C)C(O)[SiH3]: barrier 63.7 kcal/mol, ΔE = -10.1 kcal/mol
→ C=N[C@@H](CN)C(=C)[C@@H](O)[SiH3]: barrier 64.2 kcal/mol, ΔE = -5.5 kcal/mol